Easiest reactions found, calculated (gas phase, electronic energies; products apart; closed-shell steps only; ±0.7 kcal/mol)

CCOCCC(NO)OC

| product | reaction energy (kcal/mol) | barrier (kcal/mol) | kind |
|---|---|---|---|
| CCOCC/C=N/O.CO | +6 | 57 | loss of methanol |
| CCOCCC(=N)OC.O | -38 | 63 | loss of water |
| C=C.COC(CCO)NO | +19 | 73 | loss of ethylene |
| CCOCCNC(O)OC | -37 | 76 |  |
| C.CCOCCC(=O)NO | -17 | 97 | loss of methane |